Substitution at oxygen, calculated (electronic energies, gas phase; relative to the pair in contact; closed-shell steps only)

(barrier; kJ/mol)
O=N[O-].[N-]=[N+]=NCS | O=N/N=N\CS.[N-]=O | 235 ± 9
C=[NH2+].FC(F)(F)OCS | C=[SH+].NCOC(F)(F)F | 86 ± 3
CN=[N+]=[N-].O=[N+]=O | C/N=N/N=O.N#[O+] | 109 ± 2
N#Cc1ccc(CN=[N+]=[N-])cc1.O=[N+]=O | N#Cc1ccc(C[N+](=O)N=[N-])cc1.N#[O+] | 20 ± 4
O=[N+]([O-])CS.O=[N+]=O | N#[O+].O=[O+]N([O-])CS | 176 ± 3